Calculated reactions (gas phase, no zero-point energy; relative to separate molecules; closed-shell steps only)

C=CCC(=O)C(C)(S)CC
  C=CC[C@@]1(O)S[C@@]1(C)CC   barrier 34.7 ± 0.7 kcal/mol
  C=CC.CCC1(C)SC1=O   barrier 65.9 ± 0.7 kcal/mol  (loss of propene)
  CC[C@@](C)(S)[C@@H]1C=CCO1   barrier 72.9 ± 0.7 kcal/mol
  C=CCC(=O)C(C)=S.CC   barrier 77.1 ± 0.7 kcal/mol  (loss of ethane)
  C=CCC=O.CCC(C)=S   barrier 77.5 ± 0.7 kcal/mol
  C=CC[C@@]1(O)S[C@]1(C)CC   barrier 79.6 ± 0.8 kcal/mol
  CC[C@@]1(S)C[C@H](C)CC1=O   barrier 93.5 ± 0.7 kcal/mol

C=COC(=S)Cl.CC#CCC
  C=COC(Cl)SC(C)=C=CC   barrier 32.8 ± 0.8 kcal/mol  (addition)
  C=C=C(CC)SC(Cl)OC=C   barrier 35.0 ± 0.8 kcal/mol  (addition)
  C=C=C(CC)CCOC(=S)Cl   barrier 36.4 ± 0.8 kcal/mol  (addition)
  CC=C=C(C)C(C)OC(=S)Cl   barrier 37.6 ± 0.8 kcal/mol  (addition)

C/C=N\SC.C=NC1(N)C=C1
  C=CN(SC)[C@@H]1C[C@]1(N)N=C   barrier 41.0 ± 0.8 kcal/mol  (addition)
  C=NC1(NC(C)NSC)C=C1   barrier 41.9 ± 0.8 kcal/mol  (addition)

CN1CCC(C#N)=NOS1
  CN(S)C/C=C(/C#N)N=O   barrier 70.4 ± 2.1 kcal/mol

OC1(N=C=S)CCC1
  N#CS.O=C1CCC1   barrier 25.9 ± 0.6 kcal/mol
  N#CS.OC1=CCC1   barrier 38.1 ± 0.6 kcal/mol
  N=C=S.O=C1CCC1   barrier 38.4 ± 0.6 kcal/mol
  OC1=NC(=S)CCC1   barrier 57.6 ± 0.6 kcal/mol  ([1,3] shift of a group)
  CCCC(=O)N=C=S   barrier 60.2 ± 2.1 kcal/mol
  O.S=C=NC1=CCC1   barrier 76.7 ± 0.6 kcal/mol  (loss of water)

C#CCC1(COC)CC1
  C=C=C.COC=C1CC1   barrier 63.9 ± 0.4 kcal/mol
  C#CCC(C=C)COC   barrier 71.3 ± 0.4 kcal/mol
  C=C=C.COCC1=CC1   barrier 73.8 ± 0.4 kcal/mol
  C#CC/C(=C\OC)CC   barrier 79.5 ± 2.0 kcal/mol
  C#CC1(COC)CCC1   barrier 112.0 ± 0.4 kcal/mol
  C#CC[C@@]1(CO)C[C@@H]1C   barrier 113.8 ± 0.4 kcal/mol